Calculated start, saddle point and product (gas phase, no zero-point energy; machine-learned potential, ±0.03 eV)

COC/C=C/O[Si](C)(C)C → C=CCO[Si](C)(C)C.C=O (loss of formaldehyde)

Reactant (Å):
C -2.10 -0.30 -0.47
C -0.77 -0.21 -0.59
O -0.12 0.97 -0.63
Si 1.52 1.12 -0.38
C 2.44 0.20 -1.71
C 1.94 0.42 1.29
C 1.84 2.94 -0.46
C -2.80 -1.62 -0.44
O -3.43 -1.87 0.81
C -2.51 -2.09 1.85
H -2.69 0.60 -0.38
H -0.16 -1.11 -0.68
H 2.20 -0.86 -1.70
H 2.19 0.59 -2.70
H 3.52 0.29 -1.57
H 1.76 -0.66 1.33
H 3.00 0.58 1.53
H 1.35 0.89 2.07
H 2.89 3.17 -0.30
H 1.26 3.47 0.30
H 1.55 3.34 -1.43
H -2.09 -2.43 -0.66
H -3.60 -1.65 -1.17
H -3.08 -2.30 2.75
H -1.88 -1.21 2.02
H -1.86 -2.94 1.63

Transition state (Å), 2.17 eV above it:
C -2.16 -0.34 -1.16
C -0.87 -0.36 -0.60
O -0.26 0.82 -0.32
Si 1.36 0.97 0.04
C 2.35 0.16 -1.31
C 1.71 0.16 1.67
C 1.65 2.80 0.10
C -2.80 -1.55 -1.28
O -3.08 -1.99 0.70
C -2.02 -1.70 1.38
H -2.72 0.58 -1.13
H -0.21 -1.19 -0.86
H 2.21 -0.92 -1.33
H 2.08 0.56 -2.29
H 3.42 0.34 -1.17
H 1.45 -0.90 1.65
H 2.77 0.23 1.92
H 1.14 0.62 2.47
H 2.70 3.02 0.32
H 1.04 3.26 0.87
H 1.41 3.26 -0.86
H -2.23 -2.46 -1.39
H -3.84 -1.60 -1.56
H -2.14 -0.99 2.21
H -1.27 -0.94 0.65
H -1.31 -2.52 1.58

Product (Å), at 0.53 eV:
C -2.11 -0.25 -0.72
C -0.72 -0.37 -0.20
O -0.06 0.87 -0.30
Si 1.55 1.05 0.01
C 2.55 0.05 -1.20
C 1.92 0.48 1.74
C 1.88 2.87 -0.18
C -2.64 -1.10 -1.60
O -4.15 -3.34 1.43
C -3.19 -2.60 1.41
H -2.69 0.58 -0.34
H -0.19 -1.15 -0.75
H 2.36 -1.02 -1.11
H 2.33 0.35 -2.23
H 3.62 0.20 -1.04
H 1.72 -0.59 1.86
H 2.97 0.64 1.99
H 1.32 1.02 2.48
H 2.94 3.09 -0.03
H 1.30 3.45 0.53
H 1.61 3.20 -1.18
H -2.07 -1.92 -2.00
H -3.66 -0.99 -1.94
H -3.25 -1.56 1.77
H -0.75 -0.68 0.86
H -2.21 -2.94 1.04

Bond lengths, start to saddle to product (Å; atoms in order): C8–O9 1.42, 2.05, 4.06; C10–H25 1.09, 1.30, 3.16; C2–H25 3.00, 1.43, 1.10


C[C@@]1(O)CC=C(OBr)[C@@]1(C)N → C[C@@]1(O)CC=C(Br)O[C@@]1(C)N

Reactant (Å):
C -2.03 1.00 0.13
C -0.86 0.24 -0.44
O -1.41 -0.89 -1.11
C -0.00 1.04 -1.45
C 1.33 0.33 -1.40
C 1.41 -0.39 -0.28
O 2.40 -1.16 0.24
Br 3.96 -1.18 -0.73
C 0.19 -0.25 0.62
C -0.21 -1.52 1.34
N 0.40 0.79 1.64
H -1.70 1.87 0.69
H -2.60 0.36 0.81
H -2.68 1.31 -0.68
H -0.70 -1.33 -1.57
H 0.09 2.08 -1.15
H -0.48 1.01 -2.42
H 2.11 0.44 -2.13
H 0.57 -1.81 2.04
H -1.13 -1.35 1.89
H -0.37 -2.34 0.64
H 0.80 1.62 1.21
H 1.09 0.46 2.31

Transition state (Å), 1.30 eV above it:
C -2.13 0.99 0.02
C -0.87 0.22 -0.38
O -1.32 -0.96 -1.01
C 0.03 1.02 -1.32
C 1.31 0.27 -1.53
C 1.69 -0.65 -0.65
O 2.24 -1.47 -0.01
Br 4.71 -1.40 -0.99
C -0.10 -0.14 0.88
C -0.32 -1.43 1.58
N 0.51 0.83 1.54
H -1.87 1.90 0.56
H -2.77 0.38 0.65
H -2.67 1.25 -0.88
H -0.59 -1.29 -1.54
H 0.20 2.03 -0.92
H -0.52 1.16 -2.25
H 2.02 0.49 -2.31
H 0.52 -1.65 2.24
H -1.23 -1.34 2.18
H -0.45 -2.23 0.87
H 0.71 1.71 1.09
H 1.04 0.61 2.37

Product (Å), at -1.63 eV:
C -2.02 0.68 0.10
C -0.73 0.07 -0.40
O -1.09 -1.09 -1.13
C 0.01 1.05 -1.32
C 1.41 0.58 -1.60
C 1.94 -0.42 -0.89
O 1.34 -1.07 0.12
Br 3.67 -1.09 -1.23
C 0.22 -0.33 0.75
C -0.37 -1.33 1.71
N 0.68 0.83 1.45
H -1.82 1.50 0.78
H -2.61 -0.08 0.62
H -2.60 1.04 -0.75
H -0.29 -1.53 -1.43
H 0.02 2.05 -0.88
H -0.56 1.12 -2.25
H 1.99 1.04 -2.39
H 0.41 -1.67 2.39
H -1.16 -0.86 2.29
H -0.77 -2.18 1.17
H 1.24 1.43 0.86
H 1.24 0.56 2.25

Bond lengths, start to saddle to product (Å; atoms in order): C6–C9 1.52, 2.40, 2.37; O7–Br8 1.84, 2.65, 2.69; C6–Br8 2.71, 3.13, 1.89; O7–C9 2.43, 2.84, 1.48


C[C@@H](Cl)[C@@H]1NOO1 → C[C@@H](Cl)[C@@H]([O-])[NH+]=O (ring opening)

Reactant (Å):
C 0.19 -0.60 1.58
C 0.66 -0.10 0.23
Cl 1.87 -1.23 -0.47
C -0.47 -0.01 -0.77
N -0.12 0.78 -1.94
O -0.77 1.91 -1.27
O -1.45 0.95 -0.35
H -0.56 0.08 1.97
H -0.24 -1.60 1.48
H 1.03 -0.66 2.27
H 1.15 0.87 0.30
H -0.89 -0.99 -0.97
H -0.78 0.54 -2.68

Transition state (Å), 0.49 eV above it:
C 0.19 -0.61 1.58
C 0.63 -0.07 0.24
Cl 1.90 -1.12 -0.46
C -0.51 -0.01 -0.75
N -0.17 0.75 -1.93
O -0.45 1.94 -1.41
O -1.57 0.85 -0.28
H -0.58 0.04 1.99
H -0.22 -1.62 1.46
H 1.03 -0.66 2.27
H 1.07 0.92 0.33
H -0.89 -1.02 -0.96
H -0.80 0.55 -2.71

Product (Å), at -1.34 eV:
C 0.17 -0.66 1.61
C 0.55 -0.00 0.30
Cl 1.98 -0.82 -0.42
C -0.59 -0.10 -0.68
N -0.35 0.82 -1.87
O 0.41 1.77 -1.87
O -1.69 0.59 -0.40
H -0.69 -0.14 2.02
H -0.08 -1.71 1.46
H 1.00 -0.60 2.32
H 0.83 1.04 0.43
H -0.71 -1.13 -1.06
H -1.19 0.87 -2.46

Bond lengths, start to saddle to product (Å; atoms in order): O6–O7 1.50, 1.93, 2.82